Isomers by computed energy, kJ/mol (gas phase, electronic energies; best shapes found; from a machine-learned potential)

O=C1CC=C(NS)C1  0
OC1=CCC(NS)=C1  43 ± 2
OC1=CC(NS)=CC1  46 ± 2
OC1C=CC(NS)=C1  72 ± 2
C/C=C(\C=C=O)NS  89 ± 2

---

CCCSC(C)C(=N)P1CC1  0
C=CPC(=N)C(C)SCCC  21 ± 3
C=CP1N[C@H]1[C@H](C)SCCC  30 ± 3
C/C=[PH+]/C([NH-])=C(/C)SCCC  199 ± 9

---

FPC1=C(Cl)CCCC1  0
C=CCC(PF)C(=C)Cl  105 ± 3
C=CCC(Cl)C(=C)PF  106 ± 3

---

N/C=C1\C=NCC1  0
N=CC1=CNCC1  2 ± 2
C=[NH+][CH-]C(=C)C=N  157 ± 2
N=CC1C=[NH+][CH-]C1  166 ± 2

---

C[C@H]1CCSN1[C@H](F)[SiH2]Cl  0
C[C@H]1CCSN1[C@@](F)([SiH3])Cl  147 ± 3
C=CCCSNC(F)([SiH3])Cl  203 ± 3
C=C[C@H](C)N(S)[C@@](F)([SiH3])Cl  242 ± 3
CC1CCS[NH+]1C(F)([SiH2-])Cl  363 ± 3

---

C#CC(=C)C/N=C\Cl  0
C=C=C=CC(Cl)N=C  51 ± 2
Cl[C@H]1[C@H]2C#CCCN12  161 ± 2

---

CC1(C)NNCO1  0
C=NNC(C)(C)O  9 ± 2
C=C(C)NNCO  64 ± 2
C=C(C)OCNN  77 ± 2

---

CC1=NC(=O)CN1C  0
Cc1nc(O)cn1C  3 ± 2
Cc1[nH]c([O-])c[n+]1C  52 ± 2
C=C1NC(O)=CN1C  136 ± 2

---

C=C=C1NCCC1=C  0
CC1=C2NCC=C2C1  34 ± 2
C=C1CC2=C1NCC2  38 ± 2
C=C1CC2CC=[NH+][C-]12  132 ± 2
C[C@]12C[C@]13CCN=C32  157 ± 2
CC1=CC2=C1NCC2  174 ± 2

---

C=c1[nH]/c(=C(\C)N)nc1N  0
C=c1[nH]/c(=C(\C)N)[nH]c1=N  32 ± 3
CC(=[NH2+])c1nc([NH-])c(C)[nH]1  63 ± 3
C=c1[n-]/c(=C(\C)N)[nH]c1=[NH2+]  102 ± 3
CC(=N)[C@]12N=C(N)[C@@]1(C)N2  200 ± 3